[R]C1=CCC1 with N,N-dimethylvinylamine (addition): computed barriers for 5 substituents R (gas phase, electronic energies; relative to separate molecules; lowest routes found; from a machine-learned potential, ±0.8 kcal/mol)

R = carboxy: C=CN(C)C.O=C(O)C1=CCC1 → C[C@@H](N(C)C)[C@]1(C(=O)O)C=CC1

barrier, reaction energy (kcal/mol)
- carboxy  34.5  -16.7
- methylsulfinyl  37.8  -19.3
- 2-thienyl  40.7  -13.1
- chloro  42.9  -18.5
- methyl  43.1  -15.9